Isomers, calculated energies in kcal/mol (electronic energies, gas phase; best shapes found; machine-learned potential, ±0.7 kcal/mol)

N#C/C(C=N)=C1/C(=O)C1=C=O  0
N#CC1=C(C(=O)C=C=O)N=C1  10
N#CC1=CNC12C(=O)C2=C=O  15
O=C1N=C=C=CNC2=C1C2=O  17
N#CC1=C(C(O)=C=C=O)N=C1  26

CC[C@@]1(S)CCC[C@@]1(C)CN  0
CCCC(C)(CN)C(=S)CC  11
C=C(CN)CCCC(S)CC  15
C=C(CN)C(S)(CC)CCC  18

CC(=O)Nc1ccc(S)s1  0
CC(=O)NC1C=CC(=S)S1  3
C/C(O)=N\c1ccc(S)s1  9
CC(=O)Nc1ccc([S-])[sH+]1  45
C/C([O-])=N/c1ccc(S)[sH+]1  59

COCCC(=N)[O-]  0
COC/C=C(/N)[O-]  8
COC/C=C(/[NH-])O  22
CO[CH-]CC(N)=O  35

COCc1ccc(SC)s1  0
COC[C@@H]1C=C[C@@]2(CS2)S1  16
CSC1C=CC2(COC2)S1  21

C=C(C)c1ccc(CCl)s1  0
CC1=C2SC(CCl)=CC2C1  37
C=C(C)C(=S)C=C=CCCl  48
C=C(C)/C(S)=C/C=C=CCl  51
CC12CC3(CCl)C=C[C-]1[S+]32  76